Computed reactions, easiest found (gas phase, no zero-point energy; products apart; closed-shell steps only)

Reactions of ClC1C=C(CBr)CCC1

| product | reaction energy (kcal/mol) | barrier (kcal/mol) | kind |
|---|---|---|---|
| BrCC1=CCCC=C1.Cl | 18 ± 1 | 45 ± 1 | loss of hydrogen chloride |
| BrCC1=CC=CCC1.Cl | 17 ± 1 | 49 ± 1 | loss of hydrogen chloride |
| Br.C=C1C=C(Cl)CCC1 | 17 ± 1 | 54 ± 1 | loss of hydrogen bromide |
| Br/C=C1\C=CCCC1.Cl | 18 ± 1 | 55 ± 1 | loss of hydrogen chloride |
| C=CCC(/C=C/Cl)CBr | 27 ± 1 | 92 ± 1 |  |
| C=CC(Cl)CC(=C)CBr | 25 ± 1 | 97 ± 1 |  |

Reactions of COC1=NNCCC1

| product | reaction energy (kcal/mol) | barrier (kcal/mol) | kind |
|---|---|---|---|
| COC(=N)CCC=N | -11 ± 1 | 66 ± 2 |  |
| CCCC(=[N+]=[N-])OC | 32 ± 1 | 74 ± 1 |  |
| COC1=N[NH2+]C[CH-]C1 | 71 ± 1 | 75 ± 1 | hydrogen shift |
| C=CCC(N=N)OC | 30 ± 1 | 98 ± 1 |  |

Reactions of C=C(O)SC(C)C(=O)C1=CC1

| product | reaction energy (kcal/mol) | barrier (kcal/mol) | kind |
|---|---|---|---|
| C[C@H]1SC(=O)C[C@H]2C[C@@H]2C1=O | -50 ± 1 | 29 ± 1 |  |
| C/C=C(\OCC(O)=S)C1=CC1 | 3 ± 1 | 35 ± 1 | [3,3] sigmatropic shift |
| C=C1O[C@](O)(C2=CC2)[C@@H](C)S1 | -7 ± 1 | 41 ± 1 |  |
| CC(=O)SC(C)C(=O)C1=CC1 | -22 ± 1 | 50 ± 1 | [1,3] hydrogen shift |
| C=C(O)SC(C)C(O)=C1C=C1 | 16 ± 1 | 66 ± 1 | [1,5] hydrogen shift |
| C=C(OC(=O)C1=CC1)SCC | -3 ± 1 | 71 ± 1 |  |

Reactions of C#CCC(CC=O)c1ccc(OC)cc1

| product | reaction energy (kcal/mol) | barrier (kcal/mol) | kind |
|---|---|---|---|
| C=C=CC1C=C(OC)C=C/C1=C\CC=O | 29 ± 1 | 50 ± 1 | [3,3] sigmatropic shift |
| COC1=C[C@H]2C=C=C[C@H](CC=O)[C@@H]2C=C1 | 43 ± 1 | 83 ± 1 |  |

Reactions of C=C(C)[C@H](CCN)[C@H](C)N

| product | reaction energy (kcal/mol) | barrier (kcal/mol) | kind |
|---|---|---|---|
| C.C=C(C)C(C=N)CCN | 15 ± 1 | 88 ± 2 | loss of methane |
| C=C(C)CCCN.CC=N | 18 ± 1 | 100 ± 1 |  |
| C=C(C)[C@H](C)[C@H](C)N.C=N | 21 ± 1 | 106 ± 1 |  |
| C[C@H]1CC[C@H](N)[C@H]1CCN | -14 ± 1 | 111 ± 1 |  |

Reactions of B[C@]12C[C@H]1C(=O)O2

| product | reaction energy (kcal/mol) | barrier (kcal/mol) | kind |
|---|---|---|---|
| BC(=O)CC=C=O | 0 ± 1 | 27 ± 1 |  |
| B=C1OC(=O)C1C | 16 ± 1 | 54 ± 1 |  |

Reactions of CS(=O)(=O)CCCC=O

| product | reaction energy (kcal/mol) | barrier (kcal/mol) | kind |
|---|---|---|---|
| CS1(=O)=CCCC(O)O1 | 46 ± 1 | 52 ± 1 |  |
| C=S(=O)(O)CCCC=O | 47 ± 1 | 64 ± 1 | [1,3] hydrogen shift |
| CS(=O)(O)=CCCC=O | 49 ± 1 | 64 ± 1 | [1,3] hydrogen shift |
| CS(=O)CCCC(=O)O | -10 ± 1 | 76 ± 1 |  |
| C=CC=O.C=S(C)(=O)O | 70 ± 1 | 77 ± 1 |  |

Reactions of COCC(CC=O)c1ccco1

| product | reaction energy (kcal/mol) | barrier (kcal/mol) | kind |
|---|---|---|---|
| C=O.CC(CC=O)c1ccco1 | 8 ± 1 | 90 ± 2 | loss of formaldehyde |
| O=CC[C@H]1COC[C@@H]2C=C[C@@H]1O2 | 65 ± 1 | 91 ± 1 |  |